Computed reactions and their energies (gas phase, electronic energies; reactants and products apart; closed-shell steps only)

CCOC(Cl)(OC)N(C)C

| product | reaction energy (kJ/mol) | kind |
|---|---|---|
| C.CC=O.CN(C)C(=O)Cl | -15 ± 3 |  |
| C=O.CCO[C-](Cl)[NH+](C)C | 288 ± 3 | loss of formaldehyde |

---

O=N/C([SiH3])=C1\CN1

| product | reaction energy (kJ/mol) | kind |
|---|---|---|
| N=C1CON=C1[SiH3] | -223 ± 2 | [1,5] shift of a group |
| [SiH3]ON=C=C1CN1 | -55 ± 2 | [1,3] shift of a group |
| O/N=C(/[SiH3])C1=NC1 | -63 ± 2 | [1,5] hydrogen shift |
| O/N=C(/[SiH3])C1=CN1 | 60 ± 2 | [1,5] hydrogen shift |
| O/N=C(\[SiH2-])C1=[NH+]C1 | 164 ± 2 | [1,4] hydrogen shift |

---

CC(O)NNP.CNSC=O

| product | reaction energy (kJ/mol) | kind |
|---|---|---|
| CNS[C@H](O)N(NP)[C@@H](C)O | -35 ± 3 | addition |
| CNS[C@H](O)PNN[C@@H](C)O | -38 ± 3 | addition |
| CC(NNP)OC=O.CNS | -6 ± 3 |  |

---

C=C1NC1NC.NC/N=C(\O)S

| product | reaction energy (kJ/mol) | kind |
|---|---|---|
| CN[C@H]1N=C1C[C@](O)(S)NCN | -73 ± 4 | addition |
| CN[C@H]1N[C@]1(C)[C@](O)(S)/N=C/N | -161 ± 4 | addition |

---

C=C[C@]1(C)C[C@H](C)CCO1

| product | reaction energy (kJ/mol) | kind |
|---|---|---|
| C=C[C@@H](C)C[C@](C)(O)C=C | 57 ± 2 |  |
| C[C@@H]1C[C@H]2O[C@@](C)(C1)[C@@H]2C | -1 ± 2 |  |
| C[C@]12CCC[C@H](CCO1)C2 | -71 ± 2 |  |
| C=CC(=C)OCCC(C)C | 62 ± 2 |  |

---

C=C=C=C(Cl)C=C

| product | reaction energy (kJ/mol) | kind |
|---|---|---|
| C=C=C1CC=C1Cl | 5 ± 2 | ring closure (ring of 4) |
| ClC1=CCCC#C1 | 69 ± 2 | ring closure (ring of 6) |
| C=C=C=C=C=C.Cl | 143 ± 2 | loss of hydrogen chloride |
| C=C=C(Cl)C#CC | 29 ± 2 | [1,5] hydrogen shift |